Loss of ketene, calculated (electronic energies, gas phase; closed-shell steps only; from a machine-learned potential, ±0.6 kcal/mol)

(barrier; kcal/mol)
C#COOCOOC>>C=C=O.COOC=O  4
C#COCC(P)S>>C=C(P)S.C=C=O  32
C=COC(=S)C(=N)F>>C=C=O.N=C(F)C=S  80
C=COC(=S)C(=N)F>>C=C=O.NC(F)=C=S  80
CCC(NC)OC(C)=O>>C=C=O.CCC(O)NC  77
C=CC(=C)SC(C)=O>>C=C=O.C=CC(C)=S  60